Calculated reactions, lowest barriers found (electronic energies, gas phase; products apart; closed-shell steps only)

CC[C@H]1C(O)=N[C@@H]1F
- CC/C=C(O)/N=C/F: Ea = 31.5 ± 0.6 kcal/mol, ΔE 1.2 ± 0.6 kcal/mol  (ring opening)
- CC[C@H]1C(=O)N[C@@H]1F: Ea = 47.5 ± 0.6 kcal/mol, ΔE -16.9 ± 0.6 kcal/mol  ([1,3] hydrogen shift)
- CCCC(F)N=C=O: Ea = 74.5 ± 0.6 kcal/mol, ΔE -22.6 ± 0.6 kcal/mol
- CCC1=C(O)NC1F: Ea = 90.8 ± 0.6 kcal/mol, ΔE 15.6 ± 0.6 kcal/mol

NC(O)=C=C(C=O)C(=S)S
- NC(=O)C1=C(C(=S)S)C1O: Ea = 22.9 ± 0.7 kcal/mol, ΔE -2.1 ± 0.7 kcal/mol
- [NH-]C(O)=C=C(C=O)C(S)=[SH+]: Ea = 37.6 ± 0.8 kcal/mol, ΔE 35.3 ± 2.2 kcal/mol  ([1,6] hydrogen shift)
- [NH3+]C([O-])=C=C(C=O)C(=S)S: Ea = 39.6 ± 0.8 kcal/mol, ΔE 15.7 ± 0.7 kcal/mol  ([1,3] hydrogen shift)
- N=C(O)C1=C(C(=S)S)C1O: Ea = 39.7 ± 0.7 kcal/mol, ΔE 11.9 ± 0.7 kcal/mol
- [NH-]C([OH2+])=C=C(C=O)C(=S)S: Ea = 57.8 ± 0.7 kcal/mol, ΔE 45.9 ± 0.7 kcal/mol  ([1,3] hydrogen shift)

C/C(=N\S)C(C)ON
- C/C=C(\C)NS.N=O: Ea = 49.5 ± 0.6 kcal/mol, ΔE 34.8 ± 0.6 kcal/mol
- C/C=C(/C)NS.N=O: Ea = 49.8 ± 0.6 kcal/mol, ΔE 34.6 ± 0.6 kcal/mol
- C/C(NS)=C(/C)ON: Ea = 66.5 ± 0.6 kcal/mol, ΔE 9.5 ± 0.6 kcal/mol  ([1,3] hydrogen shift)

CC[C@H](C)[C@@H](C)Br
- Br.C/C=C(\C)CC: Ea = 50.7 ± 0.5 kcal/mol, ΔE 20.4 ± 0.5 kcal/mol  (loss of hydrogen bromide)
- Br.C=CC(C)CC: Ea = 51.8 ± 0.5 kcal/mol, ΔE 22.7 ± 0.5 kcal/mol  (loss of hydrogen bromide)
- CCC(C)(Br)CC: Ea = 56.4 ± 0.5 kcal/mol, ΔE -1.9 ± 0.5 kcal/mol
- CCC(Br)C(C)C: Ea = 62.6 ± 0.5 kcal/mol, ΔE -1.0 ± 0.5 kcal/mol